Calculated reactions, lowest barriers found (gas phase, electronic energies; ±0.5 kcal/mol)

Reactant: C=C(C)[C@@H]1COC(=O)[C@@H]1C#CC
Product: CC1=C=CC(=O)OC/C=C(\C)C1
Barrier: 34.8 kcal/mol
Reaction energy: 15.8 kcal/mol